Calculated relative energies of isomers, kcal/mol (electronic energies, gas phase; best shapes found; ±0.6 kcal/mol)

C=NC(=C\CC)/C=C/C  0
C/C=C/C(=N\C)C1CC1  6
CCC1CN=C1C1CC1  10
C=N/C(=C\CC)C1CC1  10

CC(C)=NC(=O)NC(F)F  0
C=C(C)NC(=O)NC(F)F  3
C=C(C)N/C(O)=N\C(F)F  16
C=C(C)[NH2+]/C([O-])=N/C(F)F  32

CP(C)CS(C)=O  0
[CH2-][S+](C)OP(C)C  17
CP(C)[CH-][S+](C)O  23
[CH2-][S+](O)CP(C)C  29

CC[C@H]1CC=N[C@@H]1F  0
CC/C(=C\F)CC=N  18
C/C=C1/C[C@H](N)[C@@H]1F  25